[1,4] hydrogen shift, calculated reaction energy and barrier (electronic energies, gas phase; closed-shell steps only)

(reaction energy, barrier; kJ/mol)
NPCC(=C=S)N=O>>[NH2+]=PC/C(C=S)=N\[O-]  48 ± 9  80 ± 9
CC(C)CC(=N)[O-]>>C[C-](C)CC(N)=O  152 ± 2  159 ± 2
OC1(S)CN/C1=N\S>>OC1([S-])CN/C1=[NH+]\S  49 ± 2  101 ± 2
C[C@@H]1CO[C@@H](C)N1C(Cl)=C=O>>CC1=[N+](/C(Cl)=C/[O-])C(C)OC1  32 ± 3  134 ± 3
C#CC1=C(BO)C(=C)ON1C>>C#C[C-]1C(BO)C(=C)O[N+]1=C  151 ± 3  339 ± 3
CC(=C=CF)OS>>CC(/C=C\F)=[O+]/[S-]  -18 ± 2  70 ± 2